Easiest reactions found, calculated (gas phase, electronic energies; products apart; from a machine-learned potential, ±0.6 kcal/mol)

{
 "reactant": "CCNC1(C#N)CN1C",
 "reactions_kcal_mol": [
  {
   "product": "C=[N+](C)[C-](C#N)NCC",
   "barrier": 34.4,
   "reaction_energy": 11.2,
   "type": "ring opening"
  },
  {
   "product": "C=NCC(=C=N)NCC",
   "barrier": 49.6,
   "reaction_energy": 14.5
  },
  {
   "product": "C#N.CCNC1=CN1C",
   "barrier": 73.9,
   "reaction_energy": 62.4,
   "type": "loss of hydrogen cyanide"
  },
  {
   "product": "C=C.CN1CC1(N)C#N",
   "barrier": 77.6,
   "reaction_energy": 21.4,
   "type": "loss of ethylene"
  }
 ]
}

---

{
 "reactant": "CC(=O)SN(C)C(O)S",
 "reactions_kcal_mol": [
  {
   "product": "CNSC(C)=O.OC=S",
   "barrier": 28.7,
   "reaction_energy": 5.3
  },
  {
   "product": "CC(=O)SN(C)C=S.O",
   "barrier": 28.8,
   "reaction_energy": -2.3,
   "type": "loss of water"
  },
  {
   "product": "CNSC(C)=O.O=CS",
   "barrier": 39.1,
   "reaction_energy": 4.3
  }
 ]
}